Loss of hydrogen fluoride: 15 computed examples (gas phase, no zero-point energy; products apart; closed-shell steps only; ±0.03 eV)

(reaction energy, barrier; eV)
BC[C@]1(F)OCCC[C@H]1C>>B/C=C1/OCCCC1C.F  +0.64  2.01
COC(F)(N=N)C(C)C>>COC(=[N+]=[N-])C(C)C.F  +1.08  1.60
C/C=C1/[C@H](F)C[C@@H](Br)N1C>>C/C=C1/C=CC(Br)N1C.F  +0.36  2.41
N#CC(F)(C=O)CCBr>>F.N#CC(=C=O)CCBr  +0.11  3.37
C=C=NOC(C)(F)SC>>C=C=NOC(=C)SC.F  +0.87  2.63
CC#CC(O)F>>CC#CC=O.F  +0.38  1.94
OCC1(C(O)F)CC1>>F.O=CC1(CO)CC1  +0.39  1.87
CCP(C)CC(C)(F)Br>>C=C(Br)CP(C)CC.F  +0.74  2.77
C[C@H]1NCCC(C)(C)[C@@]1(N)F>>CC1NCCC(C)(C)C1=N.F  +0.75  1.59
CC#CC(O)F>>C=C=C=CO.F  +1.08  2.83
CC1=CCC(F)NC1(O)O>>CC1=CC=CNC1(O)O.F  +0.44  1.97
N=C(N)C(O)(F)NCO>>F.N=C(N)C(=O)NCO  -0.32  1.54
C=C(CN[SiH3])C(N)(F)CO>>C=C(CN[SiH3])/C(N)=C/O.F  +0.52  1.46
CP1C[C@]12OC[C@]2(F)Cl>>CP1CC12OC=C2Cl.F  +0.90  3.03
C/C(F)=C\SS>>C=C=CSS.F  +1.23  3.28